Loss of hydrogen fluoride: 6 computed examples (gas phase, no zero-point energy; products apart; closed-shell steps only; machine-learned potential, ±3 kJ/mol)

barrier, reaction energy in kJ/mol
C=NS[C@](C)(NC)[C@@H](F)S → C=NSC(C)(C=S)NC.F: 205, 53
[BH3-][S+]=C=NCC(F)F → F.[BH3-][S+]=C=N/C=C/F: 296, 90
C/C=C(\C)C(F)[SiH3] → C/C=C(\C)C=[SiH2].F: 275, 101
CC(C)P[C@]1(F)CC=N[C@H]1N → CC(C)/P=C1\CC=NC1N.F: 221, 53
C[C@](N)(F)C1=CO[C@@H]1CS → CC(=N)C1=COC1CS.F: 162, 42
C[C@H]1C=C(C#N)CO[C@@]1(N)F → CC1C=C(C#N)COC1=N.F: 173, 69